Computed reactions, easiest found (electronic energies, gas phase; reactants and products apart; ±2 kJ/mol)

C#CCNOC.O/N=C/S
1. CONC/C=C/C(S)N=O; ΔE -96 kJ/mol, activation energy 148 kJ/mol  (addition)
2. CONC=C=CN(O)CS; ΔE -50 kJ/mol, activation energy 175 kJ/mol  (addition)
3. C=C(CNOC)S/C=N/O; ΔE -152 kJ/mol, activation energy 225 kJ/mol  (addition)

* * *

C/C(C#N)=C/O.C/N=C(\S)NS
1. C=N[C@@](S)(NS)[C@@H](O)[C@@H](C)C#N; ΔE -26 kJ/mol, activation energy 191 kJ/mol  (addition)
2. C/N=C(\S)N(S)[C@@H](O)[C@@H](C)C#N; ΔE -80 kJ/mol, activation energy 210 kJ/mol  (addition)

* * *

C=CC[C@@H](O)[C@@H](OC)C(=O)O
1. C=CC.COC(C=O)C(=O)O; ΔE 76 kJ/mol, activation energy 198 kJ/mol  (loss of propene)
2. C=CC[C@H]1OC(=O)[C@@H]1OC.O; ΔE 86 kJ/mol, activation energy 245 kJ/mol  (loss of water)
3. CO[C@H]1C(=O)OCCC[C@H]1O; ΔE -24 kJ/mol, activation energy 266 kJ/mol
4. C=CC[C@H]1OC(O)(O)[C@@H]1OC; ΔE 80 kJ/mol, activation energy 305 kJ/mol
5. C=CCC(O)COC.O=C=O; ΔE -26 kJ/mol, activation energy 314 kJ/mol  (loss of carbon dioxide)
6. CO[C@@H](C(=O)O)[C@H]1CCCO1; ΔE -38 kJ/mol, activation energy 328 kJ/mol